Easiest reactions found, calculated (gas phase, electronic energies; products apart, ions in contact; closed-shell steps only)

reaction, barrier, reaction energy (eV)
NCS/C(Br)=C\F>>C=N.F/C=C(\S)Br  1.58 ± 0.02  1.07 ± 0.02
NCS/C(Br)=C\F>>C=N.FCC(=S)Br  1.65 ± 0.02  0.88 ± 0.02
NCS/C(Br)=C\F>>NCC(F)C(=S)Br  1.69 ± 0.02  -0.31 ± 0.02
NCS/C(Br)=C\F>>C=[NH2+].FC=C=S.[Br-]  1.75 ± 0.02  1.62 ± 0.02
CC1CC(CN)=CN1C>>C=CCC(/C=N/C)CN  3.08 ± 0.03  0.58 ± 0.03
NN(O)COO>>N=NCOO.O  1.74 ± 0.02  -0.61 ± 0.02
NN(O)COO>>C=O.[NH2+]=NO.[OH-]  1.96 ± 0.09  1.07 ± 0.09
NN(O)COO>>N.O=NCOO  2.05 ± 0.02  0.30 ± 0.02